Calculated reactions, lowest barriers found (gas phase, no zero-point energy; reactants and products apart; closed-shell steps only; from a machine-learned potential)

**C=C1NCC1=N.OCC1=COC1**

| product | reaction energy (kcal/mol) | barrier (kcal/mol) |
|---|---|---|
| OC[C@]12CO[C@H]1CC1=C(CN1)N2 | -33.2 ± 0.8 | 30.1 ± 0.8 |

**C=C1COCC1(C)N**

| product | reaction energy (kcal/mol) | barrier (kcal/mol) |
|---|---|---|
| C=C1COCC1=C.N | 16.9 ± 0.6 | 72.5 ± 0.6 |
| C=C(C)C(C)(N)C=O | -3.3 ± 0.6 | 73.5 ± 2.1 |
| C[C@]12COC[C@@]1(C)N2 | 3.3 ± 0.6 | 74.3 ± 0.6 |
| C=CCOCC(C)=N | 13.4 ± 0.6 | 96.4 ± 0.6 |
| C=C(COC)C(C)=N | 9.0 ± 0.6 | 100.3 ± 0.6 |

**CN/C(C)=C(\Cl)C1(N)CC1**

| product | reaction energy (kcal/mol) | barrier (kcal/mol) |
|---|---|---|
| CC/C(N)=C(Cl)/C(C)=N/C | -18.6 ± 0.7 | 72.4 ± 0.7 |
| CN/C(C)=C(\Cl)C1([NH3+])[CH-]C1 | 68.2 ± 0.7 | 76.0 ± 0.7 |

**C[BH2-]O/C(C)=[NH+]\COC(C)=O**

| product | reaction energy (kcal/mol) | barrier (kcal/mol) |
|---|---|---|
| C=O.CBOC(C)=N.CC=O | 27.6 ± 0.8 | 41.5 ± 0.8 |

**O[C@H]1CC[C@@H](Cl)[C@@H](Cl)O1**

| product | reaction energy (kcal/mol) | barrier (kcal/mol) |
|---|---|---|
| O=CCC[C@@H](Cl)[C@H](O)Cl | 7.3 ± 0.6 | 49.9 ± 0.6 |
| CC[C@@H](Cl)[C@@H](Cl)OC=O | -0.6 ± 0.6 | 89.8 ± 0.6 |

**O=CON1C=CC1**

| product | reaction energy (kcal/mol) | barrier (kcal/mol) |
|---|---|---|
| C=C/C=N/OC=O | -24.1 ± 0.5 | 20.8 ± 0.5 |
| O=CO[C@H]1[C@@H]2CN21 | -19.9 ± 0.5 | 28.3 ± 0.7 |
| C1=NCC1.O=C=O | -58.8 ± 0.5 | 36.5 ± 0.6 |
| O=COC1C=NC1 | -38.7 ± 0.5 | 44.6 ± 0.6 |